Computed reactant, transition state and product (gas phase, electronic energies; machine-learned potential, ±0.02 eV)

CCOC(C)C(F)=S → C/C=C(/F)S.CC=O (loss of acetaldehyde)

17
reactant, positions in Å
C -0.563 2.082 0.487
C -0.522 1.041 -0.610
O 0.779 0.456 -0.696
C 0.864 -0.898 -0.310
C 0.568 -1.127 1.159
C 0.034 -1.766 -1.238
F 0.268 -1.427 -2.508
S -0.981 -2.954 -0.880
H -1.531 2.582 0.502
H -0.392 1.627 1.460
H 0.209 2.831 0.318
H -1.279 0.271 -0.442
H -0.726 1.494 -1.579
H 1.903 -1.171 -0.517
H -0.474 -0.916 1.390
H 1.205 -0.467 1.743
H 0.769 -2.159 1.436

17
transition state, 1.94 eV above the reactant
C -1.180 1.658 0.670
C -0.651 1.141 -0.652
O 0.604 0.847 -0.752
C 1.203 -1.002 -0.391
C 1.196 -1.050 1.098
C 0.256 -1.614 -1.192
F 0.602 -1.795 -2.485
S -1.355 -1.618 -0.797
H -2.266 1.738 0.648
H -0.891 0.994 1.482
H -0.762 2.645 0.867
H -1.319 -0.005 -0.774
H -1.088 1.583 -1.556
H 2.157 -0.816 -0.866
H 0.194 -1.212 1.487
H 1.602 -0.125 1.500
H 1.833 -1.873 1.427

17
product, +0.24 eV relative to the reactant
C -0.461 1.966 0.499
C 0.708 1.794 -0.419
O 1.854 1.712 -0.047
C 0.655 -1.378 -0.419
C 0.838 -1.375 1.061
C -0.510 -1.473 -1.051
F -0.549 -1.419 -2.399
S -2.077 -1.762 -0.319
H -1.130 1.111 0.389
H -0.125 2.046 1.529
H -1.023 2.857 0.216
H -2.733 -0.904 -1.111
H 0.469 1.741 -1.497
H 1.533 -1.295 -1.048
H -0.117 -1.323 1.581
H 1.449 -0.522 1.357
H 1.354 -2.278 1.389

Bond lengths, start to saddle to product (Å; atoms in order): C2–H12 1.09, 1.33, 4.43; O3–C4 1.41, 1.98, 3.34; S8–H12 3.27, 1.61, 1.34